Loss of acetone, calculated reaction energy (electronic energies, gas phase; products apart; closed-shell steps only; from a machine-learned potential, ±0.7 kcal/mol)

reaction energy in kcal/mol
CNC(=C=O)SC(C)(C)O>>CC(C)=O.CNC(S)=C=O  +14.9
CNC(=C=O)SC(C)(C)O>>CC(C)=O.CNC([S-])=C=[OH+]  +31.1
C=C=COC(C)(C)OCC>>C=C=COCC.CC(C)=O  +6.9
CNC(=C=O)SC(C)(C)O>>CC(C)=O.CNC(=S)C=O  -14.8